Calculated reaction energies (gas phase, electronic energies; reactants and products apart; closed-shell steps only; machine-learned potential)

CC(CO)OCl.NSC1=NC1
→ C[C@H](CO[C@]1(SN)CN1)OCl: ΔE -19.6 ± 0.8 kcal/mol
→ C[C@H](CO[C@@]1(SN)CN1)OCl: ΔE -20.2 ± 0.8 kcal/mol
→ C/N=C(\OCC(C)OCl)SN: ΔE -36.0 ± 0.8 kcal/mol

CCC1=CSC1C
→ C/C=C(/C=S)CC: ΔE -4.9 ± 0.5 kcal/mol
→ CC/C=C1/SC1C: ΔE 5.3 ± 0.5 kcal/mol

N/N=C1C=C/1Br.O[C@H]1N[C@@H]1Br
→ NNC1=C(Br)[C@@H]1N1[C@H](O)[C@H]1Br: ΔE -21.3 ± 0.8 kcal/mol
→ N/N=C1/C[C@]1(Br)O[C@H]1N[C@@H]1Br: ΔE -32.4 ± 0.8 kcal/mol

ClCC1=C=NCNO1
→ C=N.N#CC(=O)CCl: ΔE -57.5 ± 0.6 kcal/mol

F/C=C(/F)CCl.N=COCO
→ N=COCOC(F)(CF)CCl: ΔE -22.9 ± 0.8 kcal/mol
→ N=COCO[C@H](F)[C@H](F)CCl: ΔE -23.4 ± 0.8 kcal/mol

C=C(C)C1(C)C=NC1
→ C=N/C=C(/C)C(=C)C: ΔE -7.7 ± 0.6 kcal/mol
→ C=N/C=C(\C)C(=C)C: ΔE -10.8 ± 0.6 kcal/mol
→ CC1(C)[C@H]2N=C[C@]21C: ΔE 16.1 ± 0.6 kcal/mol
→ C[C@H]1C[C@@H]2N=C[C@]12C: ΔE 4.2 ± 0.6 kcal/mol

CC(C#N)ON.CS/C(C)=N\O
→ CS[C@](C)(N=O)C(=N)[C@H](C)ON: ΔE 8.7 ± 0.8 kcal/mol

CC(S)N(C)P.CC1=C(O)C1O
→ C[C@H](S[C@]1(O)[C@@H](O)[C@H]1C)N(C)P: ΔE -41.7 ± 0.8 kcal/mol

C=CC1(C)OCO1
→ C=CC(C)=O.C=O: ΔE -3.4 ± 0.3 kcal/mol
→ CC1CC12OCO2: ΔE 14.5 ± 0.3 kcal/mol

N=CNC/C(F)=N/CS
→ N=CNC/C(F)=[NH+]/C[S-]: ΔE 30.5 ± 0.6 kcal/mol
→ FC1(NCS)CN=CN1: ΔE -7.7 ± 0.6 kcal/mol
→ C=C(F)N(CS)NC=N: ΔE 31.9 ± 0.6 kcal/mol
→ C=N/C(F)=C/NC=N.S: ΔE 21.6 ± 0.6 kcal/mol
→ N=CN/C=C(\F)NCS: ΔE 11.3 ± 0.6 kcal/mol

O=C1SC1O
→ O=CC(O)=S: ΔE -13.4 ± 0.3 kcal/mol
→ O=CC(=O)S: ΔE -14.0 ± 0.3 kcal/mol
→ OC=S.[C-]#[O+]: ΔE -12.3 ± 0.3 kcal/mol
→ OC1OC1=S: ΔE 12.5 ± 0.4 kcal/mol
→ O=C(O)C=S: ΔE -18.6 ± 0.3 kcal/mol
→ O=CS.[C-]#[O+]: ΔE -13.2 ± 0.4 kcal/mol

C=C(C)N(C)/C(C)=C/C
→ C=C(C)C(C)/C(C)=N/C: ΔE -7.9 ± 0.6 kcal/mol
→ CC#CC.CN=C(C)C: ΔE 24.2 ± 0.6 kcal/mol